Lowest calculated barriers found (gas phase, electronic energies; relative to the pair in contact; products in contact; machine-learned potential)

reaction, reaction energy, barrier (kcal/mol)
N#Cc1ccc(-c2ccco2)cc1.O=N[O-]>>N#Cc1ccc(/C([O-])=C/C=C/ON=O)cc1  10.3 ± 1.2  40.8 ± 1.1
O=N[O-].c1ccoc1>>O=NO/C=C/C=C\[O-]  16.1 ± 0.7  44.6 ± 0.6
O=N[O-].c1ccoc1>>O=C/C=C\C=O.[N-]=O  12.1 ± 2.1  48.4 ± 2.1
O=N[O-].c1ccoc1>>C#C/C=C\[O-].O=NO  35.8 ± 0.6  54.8 ± 0.6
O=N[O-].c1ccoc1>>O=Nc1ccoc1.[OH-]  32.8 ± 0.6  55.9 ± 0.6
O=N[O-].c1ccoc1>>[O-]/C=C\C=C=[N+]([O-])O  41.7 ± 0.6  86.0 ± 0.6
O=[N+]([O-])c1ccco1.O=[N+]=O>>N#[O+].O=[O+]N([O-])c1ccco1  27.9 ± 0.8  36.2 ± 0.8
N#CCc1ccco1.O=[N+]=O>>c1coc(Cc2n[o+]no2)c1  8.5 ± 0.8  34.3 ± 0.8
O=[N+]=O.c1ccc(-c2ccco2)cc1>>O=NOC1C=CC(=C2C=CC=[O+]2)C=C1  -12.1 ± 2.2  19.3 ± 2.3
C=[OH+].FC(F)(F)c1ccco1>>C=O.FC(F)(F)C1=[O+]C=CC1  1.8 ± 0.8  9.0 ± 0.8